Calculated barriers (gas phase, no zero-point energy; relative to separate molecules; closed-shell steps only; machine-learned potential)

{
 "reactant": "C=C(CC)OC(C)(C)NC",
 "reactions_kcal_mol": [
  {
   "product": "C=C(C)NC.C=C(O)CC",
   "barrier": 34.6,
   "error": 0.7
  },
  {
   "product": "C=C(C)NC.CCC(C)=O",
   "barrier": 34.8,
   "error": 0.7
  },
  {
   "product": "C=C=CC.CNC(C)(C)O",
   "barrier": 79.2,
   "error": 0.7
  },
  {
   "product": "C.C=C(CC)O/C(C)=N/C",
   "barrier": 93.3,
   "error": 0.7,
   "type": "loss of methane"
  }
 ]
}

* * *

{
 "reactant": "N#Cc1ccncc1",
 "reactions_kcal_mol": [
  {
   "product": "N#CC1=C=CN=CC1",
   "barrier": 118.3,
   "error": 0.6
  }
 ]
}

* * *

{
 "reactant": "CCC(C)(CCO)OCN",
 "reactions_kcal_mol": [
  {
   "product": "C=N.CCC(C)(O)CCO",
   "barrier": 53.8,
   "error": 0.7
  },
  {
   "product": "C=CC(C)(CC)OCN.O",
   "barrier": 74.8,
   "error": 0.7,
   "type": "loss of water"
  },
  {
   "product": "CCC(C)CCO.NC=O",
   "barrier": 88.3,
   "error": 2.1
  },
  {
   "product": "C=O.CCC(C)(C)OCN",
   "barrier": 95.9,
   "error": 0.7,
   "type": "loss of formaldehyde"
  },
  {
   "product": "C/C(=C\\CO)OCN.CC",
   "barrier": 115.5,
   "error": 0.7,
   "type": "loss of ethane"
  }
 ]
}

* * *

{
 "reactant": "S=C1C[C@H]2O[C@@H]12",
 "reactions_kcal_mol": [
  {
   "product": "[S-]C1=C[O+]=CC1",
   "barrier": 22.8,
   "error": 2.0,
   "type": "ring opening"
  },
  {
   "product": "C=COC=C=S",
   "barrier": 27.6,
   "error": 0.4
  },
  {
   "product": "C=C1SC1C=O",
   "barrier": 50.1,
   "error": 2.0
  },
  {
   "product": "OC1C=CC1=S",
   "barrier": 60.2,
   "error": 0.4
  }
 ]
}

* * *

{
 "reactant": "CCC(C)(CO)CC(C)(C)S",
 "reactions_kcal_mol": [
  {
   "product": "CC(C)=S.CCC(C)(C)CO",
   "barrier": 73.1,
   "error": 0.8
  },
  {
   "product": "C.CCC(C)(CO)CC(C)=S",
   "barrier": 87.5,
   "error": 2.2,
   "type": "loss of methane"
  },
  {
   "product": "C.C/C=C(/CO)CC(C)(C)S",
   "barrier": 89.4,
   "error": 2.2,
   "type": "loss of methane"
  },
  {
   "product": "C=O.CCC(C)CC(C)(C)S",
   "barrier": 93.7,
   "error": 0.8,
   "type": "loss of formaldehyde"
  }
 ]
}

* * *

{
 "reactant": "CC1=C=C(N)OC(C)(C)C1",
 "reactions_kcal_mol": [
  {
   "product": "CC1=CC(=N)OC(C)(C)C1",
   "barrier": 24.1,
   "error": 0.7,
   "type": "[1,3] hydrogen shift"
  },
  {
   "product": "C=C(C)C.CC#CC(N)=O",
   "barrier": 30.5,
   "error": 0.8,
   "type": "retro-[4+2] cycloaddition"
  }
 ]
}

* * *

{
 "reactant": "SCC1C=CCC1",
 "reactions_kcal_mol": [
  {
   "product": "C1=CCCC1.C=S",
   "barrier": 43.5,
   "error": 0.5
  }
 ]
}

* * *

{
 "reactant": "CC=C=CPC.NN1CC1=O",
 "reactions_kcal_mol": [
  {
   "product": "C=C/C(=C\\PC)C1(O)CN1N",
   "barrier": 25.7,
   "error": 0.8,
   "type": "addition"
  },
  {
   "product": "CPC#C[C@H](C)[C@]1(O)CN1N",
   "barrier": 27.4,
   "error": 0.8,
   "type": "addition"
  }
 ]
}